Calculated reaction energies (gas phase, electronic energies; reactants and products apart; closed-shell steps only; machine-learned potential)

CCC(=S)[C@H](C)[C@@H](C)N

| product | reaction energy (kcal/mol) |
|---|---|
| C/C=C(\S)CC.CC=N | 20.6 ± 0.6 |
| C/C=C(\S)[C@H](C)[C@@H](C)N | 1.9 ± 0.6 |
| C=CC(C)C(=S)CC.N | 16.9 ± 0.6 |

C=C[SiH2]/C=C\C(=C)CC

| product | reaction energy (kcal/mol) |
|---|---|
| C=C[SiH]1CC=C(CC)C1 | -26.1 ± 0.6 |

CC(F)(Cl)CS.CCBC=C=S

| product | reaction energy (kcal/mol) |
|---|---|
| CCBCC(=S)SCC(C)(F)Cl | -22.0 ± 0.8 |

C=C[C@H]1C[C@@H](CO)C1=N

| product | reaction energy (kcal/mol) |
|---|---|
| C/C=C/CC(C#N)CO | -19.4 ± 0.6 |
| C=CC1CC=C1N.C=O | 27.6 ± 0.6 |
| C=CC1CC(=C)C1=N.O | 14.6 ± 0.6 |
| C=CC(C#N)CCCO | -15.4 ± 0.6 |

PN1CCCC(=S)C1

| product | reaction energy (kcal/mol) |
|---|---|
| P=[N+]1CCCC([S-])C1 | 24.3 ± 2.1 |
| PN1C=C(S)CCC1 | -7.3 ± 0.6 |
| PN1CCC=C(S)C1 | -1.9 ± 0.6 |
| C=CCN(P)CC=S | 25.0 ± 0.6 |
| C=CCC(=S)CNP | 11.3 ± 0.6 |
| CCCC(=S)CN=P | 12.2 ± 0.6 |

C=CC[SiH3].O[C@H]1C[C@H]1BS

| product | reaction energy (kcal/mol) |
|---|---|
| O[C@H]1C[C@H]1B(S)CCC[SiH3] | -30.2 ± 0.7 |
| O[C@H]1C[C@H]1BSCCC[SiH3] | -20.6 ± 0.7 |
| C[C@H](C[SiH3])O[C@H]1C[C@H]1BS | -18.7 ± 0.7 |
| C[C@@H](C[SiH3])O[C@H]1C[C@H]1BS | -18.8 ± 0.7 |
| [SiH3]CCCO[C@H]1C[C@H]1BS | -14.9 ± 0.7 |

O=C1[C@H]2NC[C@@H]1N=C2Cl

| product | reaction energy (kcal/mol) |
|---|---|
| ClC1=CNCC=N1.[C-]#[O+] | 4.4 ± 0.6 |
| C=N.O=C1C=NC(Cl)=C1 | 27.6 ± 0.6 |
| C=N[C@@H]1C(=O)C=N[C@H]1Cl | 3.8 ± 0.6 |
| O=CC1NC=CN=C1Cl | -0.8 ± 0.6 |
| O[C@]12[C@@H]3CN1[C@H]2C(Cl)=N3 | 30.5 ± 0.6 |
| O=C1[C@H]2N3C[C@@H]1N[C@@]23Cl | 10.4 ± 0.6 |

C=N/[N+]([BH2-]C1=NCSC1)=C(/C)S

| product | reaction energy (kcal/mol) |
|---|---|
| C=NN(BC1=NCSC1)C(C)S | -13.1 ± 0.8 |
| C/N=[N+]1\[BH-](C2=NCSC2)C1(C)S | 16.0 ± 0.8 |

NC1(PS)CCC1

| product | reaction energy (kcal/mol) |
|---|---|
| N=C1CCCP1.S | 5.4 ± 0.5 |
| [NH3+]C1([P-]S)CCC1 | 30.5 ± 0.5 |
| CCC/C(N)=P/S | -15.3 ± 0.5 |
| N=C1CCC1.PS | 22.4 ± 0.5 |
| N[PH](S)=C1CCC1 | 24.3 ± 0.5 |
| CCCC(=N)PS | -9.7 ± 0.5 |

CC12O[S+]1[C-]2CF.NC#CNCS

| product | reaction energy (kcal/mol) |
|---|---|
| C[C@]12OS[C@@]1(CF)[C@@]2([C]N)NCS | 5.4 ± 0.9 |
| C[C@H]1OS[C@]1(CF)C(=C=N)NCS | -32.7 ± 0.9 |
| CC12O[S+]1[C-]2[C@H](F)[C@@H]([C]N)NCS | -7.8 ± 0.9 |

CON1ON1N

| product | reaction energy (kcal/mol) |
|---|---|
| CON([O-])N=[NH2+] | -40.9 ± 0.4 |

C=CC(N)(O)N(C)PN

| product | reaction energy (kcal/mol) |
|---|---|
| C=CC(N)=O.CNPN | -4.4 ± 0.6 |
| C=CC(=O)N(C)PN.N | -7.6 ± 0.6 |
| C=CC(=N)O.CNPN | 6.1 ± 0.6 |
| C=C/C(N)=N\C.NPO | 0.9 ± 0.6 |
| C/C=C(\N)O.C=NPN | 16.9 ± 0.6 |
| C=[C-]C(N)(O)[NH+](C)PN | 65.9 ± 0.6 |
| C=[C-]C([NH3+])(O)N(C)PN | 62.6 ± 0.6 |